Calculated reaction energies (gas phase, electronic energies; products apart; closed-shell steps only; machine-learned potential, ±0.6 kcal/mol)

reaction, reaction energy (kcal/mol)
NCC(COC(F)(F)F)C(F)(F)F>>C=C(CN)C(F)(F)F.OC(F)(F)F  15.1
NCC(COC(F)(F)F)C(F)(F)F>>NCC(CF)C(F)(F)F.O=C(F)F  12.1
NCC(COC(F)(F)F)C(F)(F)F>>C=N.FC(F)(F)CCOC(F)(F)F  21.9
NCC(O)CB(O)O>>C=CCN.OB(O)O  3.2
NCC(O)CB(O)O>>N/C=C/CB(O)O.O  14.1
NCC(O)CB(O)O>>CB(O)O.NCC=O  17.8
NCC(O)CB(O)O>>NCC(CO)B(O)O  2.9
NCC(O)CB(O)O>>NC(CO)CB(O)O  -0.3